Loss of acetylene, calculated barrier (gas phase, no zero-point energy; closed-shell steps only)

(barrier; kcal/mol)
- C#CC(N)CSN → C#C.N=CCSN: 76.6 ± 0.5
- C=CC(O)C=C → C#C.C/C=C\O: 71.1 ± 0.3
- C=CNC1=COCOC(C)O1 → C#C.CC1OCOCC(=N)O1: 69.1 ± 0.8
- C=CC(O)C(N)=O → C#C.N/C(O)=C\O: 83.0 ± 0.5
- C=CC(C#CC)SC#N → C#C.CC=C=CSC#N: 71.9 ± 0.6
- C#CC(O)C=C → C#C.C=CC=O: 73.7 ± 0.2